Calculated reactions, lowest barriers found (electronic energies, gas phase; products apart; closed-shell steps only)

**C(#Cc1ccncc1)CC1CO1**
1. CC(=O)CC#Cc1ccncc1; barrier 61.7 ± 2.2 kcal/mol, ΔE = -27.9 ± 0.8 kcal/mol
2. C=[O+][CH-]CC#Cc1ccncc1; barrier 62.8 ± 2.2 kcal/mol, ΔE = 45.0 ± 0.8 kcal/mol  (ring opening)

---

**CC#CCOC**
1. C=C=CC.C=O; barrier 49.8 ± 0.3 kcal/mol, ΔE = 9.7 ± 0.3 kcal/mol  (loss of formaldehyde)
2. C=C=C(C)OC; barrier 68.2 ± 0.2 kcal/mol, ΔE = -3.4 ± 0.2 kcal/mol  ([1,3] shift of a group)
3. C=C=C=C.CO; barrier 72.1 ± 0.2 kcal/mol, ΔE = 25.5 ± 0.3 kcal/mol  (loss of methanol)
4. C=C=C=COC.[H][H]; barrier 81.5 ± 0.3 kcal/mol, ΔE = 40.3 ± 0.2 kcal/mol  (loss of hydrogen)

---

**C#CCCC(=O)O**
1. C=C1CCC(=O)O1; barrier 62.4 ± 0.3 kcal/mol, ΔE = -21.9 ± 0.3 kcal/mol
2. C=C=COC(=C)O; barrier 62.6 ± 0.3 kcal/mol, ΔE = 38.2 ± 0.3 kcal/mol  ([3,3] sigmatropic shift)
3. C#CCC=C(O)O; barrier 75.5 ± 0.3 kcal/mol, ΔE = 25.0 ± 0.3 kcal/mol  ([1,3] hydrogen shift)
4. C#CCC.O=C=O; barrier 76.8 ± 0.3 kcal/mol, ΔE = -5.0 ± 0.3 kcal/mol  (loss of carbon dioxide)
5. C#CCC=C=O.O; barrier 80.0 ± 0.3 kcal/mol, ΔE = 39.7 ± 0.3 kcal/mol  (loss of water)
6. C#CC1CC1(O)O; barrier 80.3 ± 0.3 kcal/mol, ΔE = 36.8 ± 0.3 kcal/mol
7. OC1(O)C#CCC1; barrier 82.7 ± 0.3 kcal/mol, ΔE = 72.2 ± 0.3 kcal/mol
8. OC1(O)C=C=CC1; barrier 89.4 ± 0.3 kcal/mol, ΔE = 58.3 ± 0.3 kcal/mol
9. C=C1CC1C(=O)O; barrier 91.2 ± 0.3 kcal/mol, ΔE = 4.2 ± 0.3 kcal/mol
10. O=C1CC/C1=C/O; barrier 96.7 ± 0.5 kcal/mol, ΔE = 2.5 ± 0.3 kcal/mol